Isomers, calculated energies in eV (electronic energies, gas phase; best shapes found; from a machine-learned potential)

CC1(C)CN(O)C1S < CC(C)(C)C(S)N=O < CC(C)(C=[SH+])CN[O-] < CC(C)(C=[SH+])C[N-]O
0.00, 0.06 ± 0.02, 1.72 ± 0.09, 2.07 ± 0.09

---

CCC(Br)(C=O)OC < C=C(OC)C(Br)OC < CO[C@@H]1C[C@]1(Br)OC
0.00, 0.82 ± 0.02, 1.44 ± 0.02

---

CC(N)(Br)/N=C/F < C=C(N)C(F)NBr < C[C@@]1(N)[C@H](F)N1Br
0.00, 0.99 ± 0.02, 1.52 ± 0.02

---

C[C@@]1(F)C[C@]2(C)N=N[C@]2(C)O1 < C=C=N/N=C(\C)OC(C)(C)F < C=C1N=NC1(C)OC(C)(C)F < CC1=NN2CC12OC(C)(C)F
0.00, 0.85 ± 0.03, 1.12 ± 0.03, 1.59 ± 0.03

---

CC(=P)N(C)C(O)O < CN1[C@@H](P)CO[C@@H]1O < C=C(P)N(C)C(O)O
0.00, 0.05 ± 0.02, 0.33 ± 0.02

---

CC1=C(S)NC(O)CC1 < CC(CCC=O)C(=N)S < C/C(CCC=O)=C(/N)S < CC1=C([S-])[NH2+]C(O)CC1 < CC1=C([SH2+])[N-]C(O)CC1
0.00, 0.26 ± 0.03, 0.45 ± 0.03, 0.81 ± 0.03, 2.84 ± 0.03